Addition: 10 computed examples (gas phase, no zero-point energy; relative to separate molecules; closed-shell steps only; machine-learned potential)

(reaction energy, barrier; kcal/mol)
C#N.CC(Br)C(=O)O>>C=NO/C(O)=C(\C)Br  53.1 ± 0.6  67.5 ± 0.6
C=CN(C)C.CC(S)Br>>C[C@H](Br)S[C@@H](C)N(C)C  -20.8 ± 0.6  19.1 ± 0.6
C#CC(C)Br.CO>>C=C(OC)C(C)Br  -37.1 ± 0.5  44.5 ± 0.5
C#N.C=CCC(C)Br>>C=C[C@H](C=N)[C@@H](C)Br  -6.7 ± 0.6  88.5 ± 0.7
C=P.CC(=O)NCCBr>>CPO/C(C)=N\CCBr  -16.6 ± 0.6  39.9 ± 0.7
C=C(N)F.N#CC1CCS1>>CC(N)(F)N=C=C1CCS1  -0.2 ± 0.7  37.8 ± 0.7
BC.CC(Br)C#N>>CB/N=C\C(C)Br  -42.7 ± 0.5  4.3 ± 0.5
BrCCc1ccncc1.c1ccoc1>>BrC/C=C1/C=CN=C[C@H]1[C@@H]1CC=CO1  20.4 ± 1.0  54.2 ± 1.0
NC(=O)CCBr.Oc1ccccc1>>N=C(CCBr)OC1C=C(O)C=CC1  28.2 ± 0.9  58.5 ± 0.9
C=CO.CC(Br)c1ccco1>>C=C(O)[C@H]1C=C[C@H]([C@H](C)Br)O1  -8.7 ± 0.8  53.7 ± 0.8